Lowest calculated barriers found (electronic energies, gas phase; products apart; machine-learned potential)

CC[C@]1(O)C[C@H](C)S1
- CCC(=O)CC(C)S: ΔE = -0.30 ± 0.02 eV, Ea = 1.63 ± 0.03 eV
- C/C=C(/O)CC(C)S: ΔE = +0.17 ± 0.02 eV, Ea = 2.05 ± 0.02 eV
- C=CC.CCC(O)=S: ΔE = +0.65 ± 0.03 eV, Ea = 2.59 ± 0.03 eV  (retro-[2+2] cycloaddition)
- C[C@H]1C[C@](C)(O)CS1: ΔE = -0.60 ± 0.02 eV, Ea = 3.31 ± 0.02 eV

CC1=CCB[C@H]1[C@H](C)N
- C=C/C(C)=C1\[BH2-][NH2+]C1C: ΔE = +0.42 ± 0.03 eV, Ea = 1.26 ± 0.03 eV
- CC1=CBCC1.CC=N: ΔE = +0.43 ± 0.03 eV, Ea = 1.63 ± 0.03 eV
- C=CN.CC1=CBCC1: ΔE = +0.56 ± 0.03 eV, Ea = 1.88 ± 0.03 eV
- C[C@@H]1N[C@@]2(C)CCB[C@@H]12: ΔE = +0.30 ± 0.03 eV, Ea = 3.13 ± 0.09 eV